Calculated reaction path (gas phase, no zero-point energy; machine-learned potential, ±3 kJ/mol)

C=NN(C)C(=O)CSC → C#N.C/N=C(/O)CSC (loss of hydrogen cyanide)

19
reactant, positions in Å
C 0.383 -1.381 -2.562
N 0.597 -0.154 -2.266
N 0.666 0.288 -0.961
C 0.926 1.721 -0.882
C 0.512 -0.481 0.162
O 0.281 -1.680 0.141
C 0.603 0.236 1.495
S -0.966 1.013 1.946
C -2.017 -0.447 2.032
H 0.236 -2.179 -1.853
H 0.356 -1.574 -3.626
H 0.847 2.104 -1.892
H 1.928 1.924 -0.506
H 0.189 2.212 -0.252
H 1.349 1.026 1.513
H 0.860 -0.519 2.235
H -2.990 -0.099 2.371
H -2.117 -0.922 1.060
H -1.619 -1.161 2.749

19
transition state, 197 kJ/mol above the reactant
C 0.401 -1.468 -2.619
N 0.609 -0.251 -2.648
N 0.629 0.405 -0.959
C 0.881 1.822 -0.946
C 0.512 -0.333 0.083
O 0.276 -1.621 -0.022
C 0.607 0.178 1.491
S -0.935 0.945 2.044
C -2.001 -0.507 2.067
H 0.261 -1.841 -1.041
H 0.394 -1.898 -3.620
H 0.881 2.150 -1.982
H 1.853 2.052 -0.508
H 0.104 2.352 -0.397
H 1.370 0.951 1.565
H 0.869 -0.652 2.145
H -2.974 -0.165 2.411
H -2.100 -0.940 1.076
H -1.615 -1.251 2.760

19
product, -18 kJ/mol relative to the reactant
C 0.497 -3.509 -8.434
N 0.678 -2.377 -8.307
N 0.607 0.795 0.041
C 0.819 2.229 0.136
C 0.538 0.123 1.109
O 0.320 -1.216 1.040
C 0.643 0.590 2.530
S -0.888 1.352 3.125
C -2.002 -0.055 2.980
H 0.256 -1.415 0.097
H 0.331 -4.555 -8.552
H 0.957 2.627 -0.864
H 1.708 2.478 0.722
H -0.038 2.724 0.593
H 1.403 1.364 2.616
H 0.910 -0.244 3.175
H -2.945 0.252 3.422
H -2.162 -0.326 1.940
H -1.610 -0.911 3.527

Bond lengths, start to saddle to product (Å; atoms in order): C1–H10 1.08, 1.63, 8.79; N2–N3 1.38, 1.81, 8.93; O6–H10 2.06, 1.04, 0.97


CC(S)C(=S)C(C)(C)C → C[C@@H]1S[C@@]1(S)C(C)(C)C

23
reactant, positions in Å
C 0.508 -0.577 -2.665
C 0.770 -0.732 -1.176
S 1.582 -2.314 -0.778
C -0.481 -0.578 -0.323
S -1.825 -1.411 -0.700
C -0.393 0.402 0.839
C -1.649 0.398 1.700
C -0.207 1.810 0.250
C 0.810 0.054 1.729
H 0.063 0.398 -2.869
H -0.178 -1.346 -3.012
H 1.445 -0.662 -3.213
H 1.507 0.007 -0.864
H 0.526 -3.069 -1.111
H -1.525 1.120 2.510
H -1.827 -0.585 2.134
H -2.530 0.672 1.122
H -1.070 2.089 -0.355
H -0.111 2.528 1.065
H 0.687 1.887 -0.369
H 1.758 0.120 1.199
H 0.717 -0.955 2.131
H 0.844 0.758 2.561

23
transition state, 133 kJ/mol above the reactant
C 0.646 -0.522 -2.702
C 0.854 -0.673 -1.211
S 1.225 -2.362 -0.623
C -0.308 -0.618 -0.303
S -1.676 -1.537 -0.747
C -0.328 0.350 0.859
C -1.552 0.159 1.747
C -0.363 1.759 0.239
C 0.933 0.200 1.717
H 0.308 0.489 -2.939
H -0.092 -1.230 -3.068
H 1.590 -0.705 -3.212
H 1.642 -0.014 -0.856
H -0.493 -2.475 -1.131
H -1.515 0.879 2.565
H -1.577 -0.845 2.168
H -2.476 0.317 1.193
H -1.245 1.888 -0.388
H -0.399 2.498 1.039
H 0.523 1.953 -0.364
H 1.847 0.342 1.143
H 0.969 -0.789 2.172
H 0.910 0.952 2.506

23
product, +2 kJ/mol relative to the reactant
C 1.012 -0.767 -2.682
C 1.024 -0.652 -1.184
S 0.716 -2.141 -0.168
C -0.215 -0.592 -0.361
S -1.812 -0.730 -1.216
C -0.308 0.355 0.853
C -1.175 -0.289 1.933
C -0.931 1.679 0.400
C 1.068 0.654 1.449
H 0.805 0.210 -3.123
H 0.252 -1.462 -3.022
H 1.982 -1.109 -3.036
H 1.851 -0.072 -0.791
H -1.650 -1.999 -1.599
H -1.292 0.399 2.771
H -0.704 -1.201 2.302
H -2.163 -0.541 1.552
H -1.958 1.553 0.059
H -0.942 2.379 1.235
H -0.351 2.126 -0.409
H 1.667 1.285 0.794
H 1.616 -0.262 1.663
H 0.931 1.196 2.385

Bond lengths, start to saddle to product (Å; atoms in order): S3–H14 1.34, 1.79, 2.77; S3–C4 2.73, 2.34, 1.82; S5–H14 2.91, 1.56, 1.34


NN1CC=CCC1O → NNC/C=C\CC=O

18
reactant, positions in Å
N 0.759 1.133 -1.831
N -0.009 0.378 -0.895
C -0.675 1.349 -0.034
C -1.323 0.715 1.153
C -1.050 -0.530 1.539
C -0.065 -1.374 0.795
C 0.816 -0.547 -0.125
O 1.553 -1.368 -0.998
H 1.108 0.475 -2.515
H 1.585 1.509 -1.357
H -1.407 1.876 -0.643
H 0.047 2.107 0.312
H -2.024 1.323 1.710
H -1.544 -0.955 2.403
H 0.576 -1.928 1.482
H -0.593 -2.116 0.187
H 1.574 0.003 0.453
H 0.921 -1.934 -1.450

18
transition state, 181 kJ/mol above the reactant
N 1.090 1.202 -1.603
N 0.190 0.342 -0.884
C -0.871 1.165 -0.283
C -1.378 0.618 1.010
C -0.948 -0.510 1.571
C 0.062 -1.415 0.939
C 0.950 -0.765 -0.117
O 1.167 -1.537 -1.215
H 1.712 0.556 -2.087
H 1.658 1.685 -0.910
H -1.672 1.264 -1.016
H -0.471 2.169 -0.126
H -2.138 1.215 1.497
H -1.379 -0.818 2.515
H 0.708 -1.853 1.699
H -0.446 -2.249 0.450
H 1.843 -0.308 0.334
H 0.170 -0.645 -1.591

18
product, +72 kJ/mol relative to the reactant
N 0.577 1.027 -2.177
N -0.227 0.462 -1.149
C -0.484 1.326 -0.006
C -1.111 0.539 1.110
C -0.863 -0.743 1.430
C 0.119 -1.702 0.820
C 1.346 -1.099 0.182
O 2.039 -1.679 -0.619
H 1.547 0.765 -1.990
H 0.512 2.038 -2.182
H -1.121 2.182 -0.260
H 0.476 1.744 0.314
H -1.840 1.067 1.715
H -1.438 -1.147 2.255
H 0.506 -2.345 1.623
H -0.346 -2.374 0.097
H 1.662 -0.123 0.592
H -1.100 0.179 -1.574

Bond lengths, start to saddle to product (Å; atoms in order): N2–C7 1.46, 1.55, 2.58; O8–H18 0.96, 1.39, 3.77; N2–H18 2.55, 1.21, 1.01